Isomers, calculated energies in kcal/mol (electronic energies, gas phase; best shapes found; from a machine-learned potential, ±0.6 kcal/mol)

C=CP(C)C(O)B(O)Cl < CP1CCOC1(Cl)BO < C=CP(C)C(O)(Cl)BO
0.0, 17.8, 31.0

C[C@]12CS[C@H](C1)C(=S)O2 < C=C1CSC(C(=O)S)C1 < C=C1CSC(C(O)=S)C1 < C=C(C)CC(=S)C(=O)S < C=C1CS/C(=C(/O)S)C1
0.0, 7.3, 10.9, 21.6, 23.0